Loss of acetone, calculated (gas phase, electronic energies; products apart; closed-shell steps only)

(reaction energy; kJ/mol)
C/C=C(\OC(C)C)C(C)=S | CC(C)=O.CC=C=C(C)S | +85 ± 3
C=C(C)O/C=C/C | C#CC.CC(C)=O | +66 ± 1
CC#CC(N)CC(C)=O | CC#CC=N.CC(C)=O | +75 ± 3
CCNC(=N)CC(C)=O | CC(C)=O.CCNC#N | +82 ± 3